Easiest reactions found, calculated (gas phase, electronic energies; reactants and products apart; closed-shell steps only; machine-learned potential)

product, reaction energy, barrier (eV)

C=P.N#CCC(N)=O
CPN=C=CC(N)=O	-0.58 ± 0.02	1.06 ± 0.02
CPOC(=N)CC#N	-0.81 ± 0.02	1.49 ± 0.02
NC(=O)C=C=NCP	0.15 ± 0.02	1.52 ± 0.02
C=PC(=N)CC(N)=O	-0.44 ± 0.02	1.68 ± 0.02
C=POC(N)CC#N	-0.52 ± 0.02	1.82 ± 0.03
N#CCC(=N)OCP	0.06 ± 0.02	2.00 ± 0.02

---

C#CCCC#N.C=CC=C
N#CCCC1=CCC=CC1	-2.57 ± 0.03	1.11 ± 0.03
C#CCCC1=NCC=CC1	-0.96 ± 0.03	1.34 ± 0.03
C=CC(C)C=C=CCC#N	-0.96 ± 0.03	1.62 ± 0.03
C=C=CC/C=C/CCC#N	-1.01 ± 0.03	1.86 ± 0.03
C=C=CCC(=C)CCC#N	-1.03 ± 0.03	1.88 ± 0.03

---

N#CCC1CCC1.[SiH4]
[SiH3]/N=C/CC1CCC1	-0.76 ± 0.02	2.27 ± 0.02
N#CCC1([SiH3])CCC1.[H][H]	0.36 ± 0.02	3.38 ± 0.02
N#CC([SiH3])C1CCC1.[H][H]	0.27 ± 0.02	3.41 ± 0.02

---

C=C(C1CO1)C(F)(F)F
C=C(CC=O)C(F)(F)F	-0.91 ± 0.03	2.30 ± 0.09
C=[O+][CH-]C(=C)C(F)(F)F	1.70 ± 0.03	2.44 ± 0.03
C=C(C(C)=O)C(F)(F)F	-1.18 ± 0.03	2.73 ± 0.09

---

BrC1COSO1.N=CCC1=CN1
N=CCC1[CH-][NH+]1C1(Br)COSO1	-0.39 ± 0.04	1.64 ± 0.09

---

CCC#N.c1ccoc1
CCC1=N[C@H]2C=C[C@@H]1O2	0.68 ± 0.03	1.52 ± 0.03
CC=C=NC1C=COC1	1.14 ± 0.03	2.27 ± 0.03
CC=C=NC1CC=CO1	1.02 ± 0.03	2.34 ± 0.03
C[C@H](C#N)[C@H]1C=CCO1	-0.19 ± 0.03	2.74 ± 0.03
N#CCCC1C=CCO1	-0.17 ± 0.03	2.98 ± 0.03
CCC1=N[C@H]2OC=C[C@@H]12	0.69 ± 0.03	3.46 ± 0.03

---

C=C(N)[C@]1(F)CCC[C@@H]1C
C=C(N)C1=CCCC1C.F	0.48 ± 0.03	2.13 ± 0.03
CC(=N)[C@]1(F)CCC[C@@H]1C	-0.13 ± 0.03	2.79 ± 0.03

---

CN/C=C/[SiH](CP(C)O)OC
C=PC[SiH](/C=C/NC)OC.O	1.69 ± 0.03	2.71 ± 0.03
CN/C=C/[SiH](C)OC.CP=O	1.10 ± 0.03	2.98 ± 0.03
C.CN/C=C/[Si](=O)CP(C)O	0.50 ± 0.03	3.81 ± 0.03

---

C=CC=C.N#CCC(F)(F)F
FC(F)(F)CC1=NCC=CC1	-1.13 ± 0.03	1.21 ± 0.03
C=CC(C)N=C=CC(F)(F)F	0.24 ± 0.03	1.78 ± 0.03
C=C=CCC(=N)CC(F)(F)F	0.13 ± 0.03	1.98 ± 0.03

---

F.N#CCc1ccc(Cl)cc1
N=C(F)Cc1ccc(Cl)cc1	-0.19 ± 0.03	2.04 ± 0.03
N#CCC1(F)C=CC(Cl)=CC1	0.82 ± 0.03	2.73 ± 0.03
N#CC[C@H]1C=CC(Cl)=C[C@@H]1F	0.92 ± 0.03	2.77 ± 0.03
N#CCC1=CC=C(Cl)C(F)C1	0.83 ± 0.03	2.78 ± 0.03
N#CC[C@@]1(F)C=C[C@@H](Cl)C=C1	0.91 ± 0.03	3.05 ± 0.04

---

CC(C)P(Br)CO
CC(C)P(O)CBr	-0.16 ± 0.02	2.04 ± 0.02
CC(C)[PH]1(Br)CO1	0.82 ± 0.02	2.04 ± 0.02
C=CC.OCPBr	1.29 ± 0.02	2.39 ± 0.02
Br.CC(C)/P=C/O	1.59 ± 0.02	2.66 ± 0.02
CC(Br)P(C)CO	0.71 ± 0.02	3.04 ± 0.02
C=P(O)(Br)C(C)C	-0.13 ± 0.02	3.18 ± 0.03
BrP1CO1.CCC	0.71 ± 0.02	3.36 ± 0.02

---

O=C(F)C1=CCS1
C=CC(=S)C(=O)F	0.06 ± 0.02	1.28 ± 0.02
O=C1SCC=C1F	-0.54 ± 0.02	3.67 ± 0.03